Calculated reactions (gas phase, electronic energies; reactants and products apart; closed-shell steps only)

FC[C:2]1=[CH:1]CC1.O[NH2:3] → O[NH:3][C@@H:1]1CC[C@H:2]1CF (addition): broken N3–H4; formed C1–N3, C2–H4; Ea = 1.84 ± 0.03 eV, ΔE -1.13 ± 0.02 eV

FC[C:2]1=[CH:1]CC1.O[NH2:3] → O[NH:3][C:2]1(CF)CC[CH2:1]1 (addition): broken N3–H4; formed C1–H4, C2–N3; Ea = 2.21 ± 0.02 eV, ΔE -1.17 ± 0.02 eV

C[C:1](NC1=CCC1)=[O:2].O[NH2:3] → C[C:1](NC1=CCC1)([OH:2])[NH:3]O (addition): broken N3–H4; formed C1–N3, O2–H4; Ea = 1.67 ± 0.03 eV, ΔE +0.02 ± 0.03 eV

CC(=O)N[C:2]1=[CH:1]CC1.N[OH:3] → CC(=O)N[C@H:2]1CC[C@@H:1]1[O:3]N (addition): broken O3–H4; formed C1–O3, C2–H4; Ea = 2.38 ± 0.03 eV, ΔE -0.87 ± 0.03 eV

N[OH:3].O=[C:1](C1=CCC1)[OH:2] → N[O:3][C:1](=O)C1=CCC1.[OH2:2] (exchange): broken C1–O2, O3–H4; formed C1–O3, O2–H4; Ea = 1.85 ± 0.03 eV, ΔE -0.08 ± 0.03 eV

O=C(O)[C:2]1=[CH:1]CC1.O[NH2:3] → O=C(O)[C:2]1([NH:3]O)CC[CH2:1]1 (addition): broken N3–H4; formed C1–H4, C2–N3; Ea = 2.05 ± 0.09 eV, ΔE -1.08 ± 0.03 eV

COc1ccc([C:2]2=[CH:1]CC2)cc1.N[OH:3] → COc1ccc([C:2]2([O:3]N)CC[CH2:1]2)cc1 (addition): broken O3–H4; formed C1–H4, C2–O3; Ea = 1.93 ± 0.04 eV, ΔE -0.78 ± 0.04 eV

CC(=O)O[C:2]1=[CH:1]CC1.N[OH:3] → CC(=O)O[C:2]1([O:3]N)CC[CH2:1]1 (addition): broken O3–H4; formed C1–H4, C2–O3; Ea = 2.03 ± 0.03 eV, ΔE -1.14 ± 0.03 eV

CO[C:1](C1=CCC1)=[O:2].O[NH2:3] → CO[C:1](C1=CCC1)([OH:2])[NH:3]O (addition): broken N3–H4; formed C1–N3, O2–H4; Ea = 1.67 ± 0.03 eV, ΔE +0.17 ± 0.03 eV

C[O:2][C:1](=O)C1=CCC1.O[NH2:3] → C[OH:2].O=[C:1](C1=CCC1)[NH:3]O (exchange): broken C1–O2, N3–H4; formed C1–N3, O2–H4; Ea = 1.95 ± 0.03 eV, ΔE +0.12 ± 0.03 eV

COC(=O)[C:2]1=[CH:1]CC1.N[OH:3] → COC(=O)[C@@H:2]1CC[C@H:1]1[O:3]N (addition): broken O3–H4; formed C1–O3, C2–H4; Ea = 2.03 ± 0.03 eV, ΔE -0.97 ± 0.03 eV

COC(=O)[C:2]1=[CH:1]CC1.N[OH:3] → COC(=O)[C:2]1([O:3]N)CC[CH2:1]1 (addition): broken O3–H4; formed C1–H4, C2–O3; Ea = 2.04 ± 0.03 eV, ΔE -0.93 ± 0.03 eV

NC(C1=[CH:1]CC1)=[O:2].N[OH:3] → N/C(=C1\CC[CH:1]1[O:3]N)[OH:2] (addition): broken O3–H4; formed C1–O3, O2–H4; Ea = 1.13 ± 0.03 eV, ΔE -0.12 ± 0.03 eV

NC(=O)[C:2]1=[CH:1]CC1.O[NH2:3] → NC(=O)[C@@H:2]1CC[C@H:1]1[NH:3]O (addition): broken N3–H4; formed C1–N3, C2–H4; Ea = 1.75 ± 0.03 eV, ΔE -1.22 ± 0.03 eV

C[C:1]#CC1=CCC1.O[NH2:2] → C/[C:1](=[C-]/C1=CCC1)[NH2+:2]O (addition): formed C1–N2; Ea = 1.49 ± 0.03 eV, ΔE +1.41 ± 0.03 eV

C[C:2]#CC1=[CH:1]CC1.N[OH:3] → C[C:2](=C=C1CC[CH2:1]1)[O:3]N (addition): broken O3–H4; formed C1–H4, C2–O3; Ea = 2.42 ± 0.03 eV, ΔE -0.68 ± 0.03 eV

N[OH:3].O[C:1](CC1=CCC1)=[O:2] → N[O:3][C:1](O)(CC1=CCC1)[OH:2] (addition): broken O3–H4; formed C1–O3, O2–H4; Ea = 1.68 ± 0.03 eV, ΔE -0.16 ± 0.03 eV

N[OH:3].O=C(O)C[C:2]1=[CH:1]CC1 → N[O:3][C:2]1(CC(=O)O)CC[CH2:1]1 (addition): broken O3–H4; formed C1–H4, C2–O3; Ea = 2.02 ± 0.03 eV, ΔE -1.07 ± 0.03 eV

O=C(O)C[C:2]1=[CH:1]CC1.O[NH2:3] → O=C(O)C[C@@H:2]1CC[C@H:1]1[NH:3]O (addition): broken N3–H4; formed C1–N3, C2–H4; Ea = 3.32 ± 0.03 eV, ΔE -1.14 ± 0.03 eV

CS(C1=[CH:1]CC1)=[O:2].c1c[nH:3]cn1 → C[S+]([C-]1CC[CH:1]1[n:3]1ccnc1)[OH:2] (addition): broken N3–H4; formed C1–N3, O2–H4; Ea = 1.45 ± 0.04 eV, ΔE +0.06 ± 0.04 eV

CS(C1=[CH:1]CC1)=[O:2].c1n[cH:4][cH:3][nH]1 → C[S+]1[C-]2CC[CH:1]2[CH:4]2N=CN[CH:3]2[O:2]1 ([4+2] cycloaddition): formed C1–C4, O2–C3; Ea = 1.90 ± 0.04 eV, ΔE +0.61 ± 0.04 eV

CS(=O)[C:2]1=[CH:1]CC1.c1c[nH:4][cH:3]n1 → CS(=O)[CH:2]1CC[CH:1]1[CH:3]1N=CC=[N:4]1 (addition): broken N4–H5; formed C1–C3, C2–H5; Ea = 2.38 ± 0.04 eV, ΔE -0.78 ± 0.04 eV

C1=C(CC(=[O:1])[OH:2])CC1.c1n[cH:3]c[nH:4]1 → C1=C(CC([OH:1])=[O:2])CC1.C1=N[CH2:3]C=[N:4]1 (exchange): broken O2–H5, N4–H6; formed O1–H6, H5–C3; Ea = 1.82 ± 0.04 eV, ΔE +0.71 ± 0.04 eV

O=[C:2]([CH2:1]C1=CCC1)[OH:3].c1c[nH]cn1 → C1=C([CH3:1])CC1.O=[C:2]=[O:3].c1c[nH]cn1 (loss of carbon dioxide): broken C1–C2, O3–H4; formed C1–H4; Ea = 1.92 ± 0.04 eV, ΔE -0.26 ± 0.04 eV

O=C(O)CC1=[CH:1]C[CH2:2]1.c1n[cH:4][cH:3][nH]1 → O=C(O)CC1=[CH:2]C[C@@H:1]1[C@@H:3]1NC=N[CH2:4]1 (addition): broken C2–H5; formed C1–C3, H5–C4; Ea = 2.01 ± 0.04 eV, ΔE -0.28 ± 0.04 eV

O[C:1](CC1=CCC1)=[O:2].c1n[cH:3]c[nH:4]1 → O[C:1](CC1=CCC1)([OH:2])[CH:3]1C=[N:4]C=N1 (addition): broken N4–H5; formed C1–C3, O2–H5; Ea = 2.14 ± 0.04 eV, ΔE +0.65 ± 0.04 eV

Fc1ccc(C2=[CH:1]CC2)[cH:2]c1.c1n[cH:4][cH:3][nH]1 → FC1=C[C@@H:2]2C(=C3CC[C@@H:1]3[C@@H:3]3NC=N[C@H:4]23)C=C1 ([4+2] cycloaddition): formed C1–C3, C2–C4; Ea = 1.66 ± 0.05 eV, ΔE +0.29 ± 0.05 eV